Computed barriers and reaction energies (electronic energies, gas phase; reactants and products apart)

CC[OH:3].CSC=[C:1]=[O:2] → CC[O:3]/[C:1](=C/SC)[OH:2] (addition): broken O3-H4; formed C1-O3, O2-H4; barrier 29 ± 1 kcal/mol, ΔE = -16 ± 1 kcal/mol

CC[OH:3].O=C=C[S:1][CH3:2] → CC[O:3][S:1]C=C=O.[CH4:2] (exchange): broken S1-C2, O3-H4; formed S1-O3, C2-H4; barrier 77 ± 2 kcal/mol, ΔE = +7 ± 1 kcal/mol